Calculated reaction path (gas phase, electronic energies; ±0.5 kcal/mol)

C[C@H]1[C@H](C)C1(C)S → CCC(C)C(C)=S

Start (Å)
C -0.2 2.1 -0.0
C 0.4 0.7 -0.3
C 0.6 -0.3 0.8
C 1.8 -1.1 0.9
C -0.4 -0.5 -0.4
C -1.9 -0.5 -0.1
S 0.1 -1.7 -1.6
H -0.9 2.0 0.8
H 0.6 2.8 0.3
H -0.7 2.5 -0.9
H 1.3 0.8 -1.0
H 0.0 -0.1 1.7
H 2.5 -0.5 1.6
H 1.6 -2.1 1.4
H 2.3 -1.3 -0.0
H -2.1 0.2 0.7
H -2.4 -0.1 -1.0
H -2.2 -1.5 0.1
H -0.4 -1.1 -2.7

Saddle point (Å), 54.5 kcal/mol above the start
C -0.2 2.1 -0.2
C 0.5 0.7 -0.4
C 0.6 -0.3 0.7
C 1.8 -1.1 0.8
C -0.4 -0.7 -0.4
C -1.9 -0.6 -0.0
S -0.1 -2.0 -1.7
H -1.0 2.0 0.5
H 0.5 2.8 0.1
H -0.6 2.4 -1.2
H 1.3 0.7 -1.1
H 0.1 -0.0 1.6
H 2.6 -0.5 1.3
H 1.7 -2.0 1.4
H 2.2 -1.4 -0.1
H -2.1 0.2 0.7
H -2.5 -0.4 -0.9
H -2.2 -1.5 0.4
H -0.1 -0.2 -1.5

Product (Å), -10.2 kcal/mol from the start
C 0.9 2.2 0.1
C 0.3 1.0 -0.6
C 0.1 -0.3 0.3
C 1.4 -0.8 0.9
C -0.7 -1.3 -0.5
C -2.2 -1.2 -0.3
S 0.0 -2.4 -1.5
H 0.2 2.5 0.9
H 1.8 2.0 0.5
H 1.0 3.0 -0.6
H 1.0 0.7 -1.4
H -0.6 0.1 1.1
H 1.9 -0.1 1.5
H 1.2 -1.7 1.4
H 2.1 -1.0 0.0
H -2.5 -0.2 -0.5
H -2.7 -1.9 -1.0
H -2.4 -1.5 0.7
H -0.7 1.2 -1.1

Bond lengths, start to saddle to product (Å; atoms in order): C2-C5 1.51, 1.72, 2.46; S7-H19 1.34, 1.78, 3.69; C2-H19 3.11, 1.52, 1.09